Computed reactions, easiest found (gas phase, electronic energies; reactants and products apart; machine-learned potential)

reaction, barrier, reaction energy (kJ/mol)
C=C(C)CO.F>>CC(C)(F)CO,145 ± 2,-81 ± 2
C=C(C)CO.F>>CC(CO)CF,213 ± 2,-50 ± 2
C=C(C)CO.F>>C=C(C)CF.O,235 ± 2,-2 ± 2
O=C1C2[BH2-][S+]2SC12NO2>>O=C1[NH2+][BH-]2C(C1=O)S2=S,122 ± 3,-288 ± 3
O=C1C2[BH2-][S+]2SC12NO2>>N=C=O.O=C1S[S+]2[BH2-]C12,148 ± 9,-223 ± 3
O=C1C2[BH2-][S+]2SC12NO2>>[O+]#C[C@H]1[BH2-]SS[C@@]12NO2,189 ± 3,15 ± 3
O=C1C2[BH2-][S+]2SC12NO2>>OC12C3[BH2-][S+]3SC13ON32,196 ± 9,148 ± 3